Calculated reactions, lowest barriers found (gas phase, no zero-point energy; relative to the pair in contact; products in contact; machine-learned potential, ±0.6 kcal/mol)

CN(C)CC(=O)Cl.[C-]#N
→ CN(C)CC(=O)C#N.[Cl-]: reaction energy -25.5 kcal/mol, barrier 0.7 kcal/mol  (substitution at carbon)
→ C#N.CN(C)/C=C(/[O-])Cl: reaction energy -5.5 kcal/mol, barrier 6.0 kcal/mol  (hydrogen transfer between molecules)
→ C#N.CN(C)C=C=O.[Cl-]: reaction energy -8.3 kcal/mol, barrier 6.8 kcal/mol  (loss of chloride)
→ CN(C)C[C-](Cl)OC#N: reaction energy 33.9 kcal/mol, barrier 54.1 kcal/mol  (addition)

---

C=C(C)CC(=O)Cl.[C-]#N
→ C=C(C)CC(=O)C#N.[Cl-]: reaction energy -19.8 kcal/mol, barrier 6.2 kcal/mol  (substitution at carbon)
→ C[C-](CC#N)CC(=O)Cl: reaction energy 19.0 kcal/mol, barrier 25.4 kcal/mol  (addition)
→ CC1(C#N)CC(=O)C1.[Cl-]: reaction energy -24.1 kcal/mol, barrier 28.6 kcal/mol
→ C=C(C[C-]=N)CC(=O)Cl: reaction energy 46.2 kcal/mol, barrier 48.8 kcal/mol  (addition)